Lowest calculated barriers found (gas phase, electronic energies; products apart; closed-shell steps only; from a machine-learned potential)

# C[C@@](F)(C#N)[C@@H](O)Cl

| product | barrier (kcal/mol) | reaction energy (kcal/mol) | kind |
|---|---|---|---|
| CC(F)(C#N)C=O.Cl | 42.4 ± 0.6 | 13.2 ± 0.6 | loss of hydrogen chloride |
| CC(F)=C=N.O=CCl | 51.8 ± 0.6 | 41.1 ± 0.6 |  |
| C[C@](Cl)(C#N)[C@H](O)F | 57.5 ± 0.6 | -5.0 ± 0.6 |  |
| C=C(C#N)C(O)Cl.F | 63.0 ± 0.6 | 11.0 ± 0.6 | loss of hydrogen fluoride |
| C/C(C#N)=C(/O)Cl.F | 69.9 ± 0.6 | 4.9 ± 0.6 | loss of hydrogen fluoride |
| C[C@@]1(F)C(=N)O[C@H]1Cl | 76.2 ± 0.6 | 11.1 ± 0.6 |  |

# CC1=C[C@@](O)(CO)[C@@H](C)CO1

| product | barrier (kcal/mol) | reaction energy (kcal/mol) | kind |
|---|---|---|---|
| C=CC.CC(=O)/C=C(/O)CO | 56.5 ± 0.5 | 20.5 ± 0.5 | retro-[4+2] cycloaddition |
| C[C@H]1CO[C@]2(C)C[C@@]1(O)CO2 | 62.2 ± 0.5 | -10.1 ± 0.4 |  |
| CC1=CC(CO)=C(C)CO1.O | 67.2 ± 0.5 | 13.0 ± 0.5 | loss of water |
| C=C(C)C(O)(/C=C(/C)O)CO | 79.3 ± 0.5 | 9.3 ± 0.4 |  |
| C[C@H]1OC[C@H](C)[C@]2(O)CO[C@H]12 | 82.9 ± 0.4 | 17.0 ± 0.4 |  |
| CCCO/C(C)=C\C(=O)CO | 91.4 ± 0.5 | 10.0 ± 0.5 |  |

# CC(O)/C(Br)=C1/NO1

| product | barrier (kcal/mol) | reaction energy (kcal/mol) | kind |
|---|---|---|---|
| C[C@@H](O)[C@]1(Br)NC1=O | 12.3 ± 2.2 | -47.2 ± 0.6 | [1,3] shift of a group |
| C[C@@H](O)[C@]1(Br)[C@@H]2ON21 | 70.7 ± 0.6 | 14.4 ± 0.6 |  |
| C[C@@H](O)[C@@]1(Br)[C@H]2ON21 | 72.1 ± 0.6 | 10.9 ± 0.6 |  |

# CO[C@@]1(CCN)N[C@H]1N

| product | barrier (kcal/mol) | reaction energy (kcal/mol) | kind |
|---|---|---|---|
| COC(N)(C=N)CCN | 45.1 ± 0.6 | -12.6 ± 0.6 |  |
| COC(=N)C(N)CCN | 51.8 ± 0.6 | -23.9 ± 0.6 |  |
| COC1(CCN)C=N1.N | 57.0 ± 0.6 | 24.5 ± 0.6 | loss of ammonia |
| CO.NCCC1=NC1N | 64.9 ± 0.7 | 22.0 ± 0.6 | loss of methanol |
| C=C[C@]1(OC)N[C@H]1N.N | 73.2 ± 0.6 | 16.4 ± 0.6 | loss of ammonia |